Calculated start, saddle point and product (electronic energies, gas phase; ±0.6 kcal/mol)

CCC(C)(CSS)NC → CCC(C)(C=S)NC.S (loss of hydrogen sulfide)

24
reactant, positions in Å
C -2.232 0.210 1.254
C -1.522 0.534 -0.055
C -0.108 -0.039 -0.209
C 0.795 0.426 0.936
C 0.447 0.415 -1.566
S 0.704 2.202 -1.771
S 2.679 2.473 -1.325
N -0.232 -1.500 -0.301
C 1.000 -2.271 -0.192
H -3.218 0.671 1.264
H -1.685 0.586 2.117
H -2.383 -0.862 1.394
H -2.116 0.163 -0.892
H -1.454 1.618 -0.160
H 1.839 0.179 0.745
H 0.722 1.507 1.064
H 0.500 -0.048 1.873
H -0.264 0.131 -2.344
H 1.400 -0.061 -1.788
H 2.580 2.658 0.001
H -0.873 -1.815 0.415
H 1.671 -2.025 -1.013
H 1.547 -2.123 0.746
H 0.754 -3.327 -0.279

24
transition state, 70.4 kcal/mol above the reactant
C -2.419 0.001 1.228
C -1.670 0.524 0.007
C -0.203 0.075 -0.130
C 0.624 0.597 1.047
C 0.310 0.616 -1.462
S 0.640 2.240 -1.735
S 3.136 1.538 -1.615
N -0.201 -1.387 -0.253
C 1.103 -2.031 -0.312
H -3.431 0.403 1.237
H -1.940 0.299 2.160
H -2.510 -1.085 1.221
H -2.192 0.214 -0.900
H -1.671 1.617 0.021
H 1.672 0.316 0.951
H 0.570 1.683 1.105
H 0.255 0.180 1.984
H 0.016 0.019 -2.323
H 1.762 0.593 -1.507
H 3.087 1.710 -0.288
H -0.726 -1.777 0.518
H 1.641 -1.694 -1.198
H 1.743 -1.849 0.560
H 0.955 -3.104 -0.406

24
product, 20.4 kcal/mol relative to the reactant
C -2.491 -0.232 1.364
C -1.948 0.408 0.092
C -0.462 0.104 -0.204
C 0.436 0.669 0.891
C -0.212 0.738 -1.553
S 0.557 2.124 -1.866
S 4.249 0.738 -0.638
N -0.329 -1.341 -0.409
C 1.029 -1.803 -0.678
H -3.534 0.048 1.497
H -1.946 0.096 2.247
H -2.457 -1.321 1.323
H -2.538 0.068 -0.762
H -2.056 1.491 0.154
H 1.487 0.579 0.624
H 0.227 1.724 1.059
H 0.271 0.126 1.822
H -0.662 0.169 -2.366
H 3.210 1.377 -1.189
H 4.258 1.562 0.414
H -0.686 -1.819 0.407
H 1.394 -1.350 -1.599
H 1.750 -1.575 0.112
H 1.005 -2.880 -0.826

Bond lengths, start to saddle to product (Å; atoms in order): C5–H19 1.09, 1.45, 3.50; S6–S7 2.04, 2.60, 4.13; S7–H19 2.88, 1.67, 1.34